Easiest reactions found, calculated (gas phase, electronic energies; products apart; closed-shell steps only; from a machine-learned potential)

Reactant: CNC1(CNN)CC1
Product: CC/C(CNN)=N/C
Barrier: 59.9 ± 0.6 kcal/mol
Reaction energy: -11.3 ± 0.6 kcal/mol

Reactant: CNC1(CNN)CC1
Product: CC/C(=C/NN)NC
Barrier: 67.1 ± 2.1 kcal/mol
Reaction energy: -11.6 ± 0.6 kcal/mol

Reactant: CNC1(CNN)CC1
Product: CNC1(C=N)CC1.N
Barrier: 73.6 ± 0.6 kcal/mol
Reaction energy: -14.7 ± 0.6 kcal/mol

Reactant: CNC1(CNN)CC1
Product: CN[C-]1CC[NH+](N)C1
Barrier: 81.9 ± 2.2 kcal/mol
Reaction energy: 55.1 ± 0.6 kcal/mol

Reactant: COC(=O)/C(CS)=N\O
Product: COC(=O)C1(NO)CS1
Barrier: 45.6 ± 0.6 kcal/mol
Reaction energy: 7.1 ± 0.6 kcal/mol

Reactant: COC(=O)/C(CS)=N\O
Product: CO.O=C1SC/C1=N/O
Barrier: 51.0 ± 0.6 kcal/mol
Reaction energy: 23.9 ± 0.6 kcal/mol

Reactant: COC(=O)/C(CS)=N\O
Product: COC(=O)O.N#CCS
Barrier: 55.2 ± 0.6 kcal/mol
Reaction energy: -34.0 ± 0.7 kcal/mol

Reactant: COC(=O)/C(CS)=N\O
Product: COC(=O)/C(=C\S)NO
Barrier: 66.4 ± 0.7 kcal/mol
Reaction energy: 6.8 ± 0.6 kcal/mol

Reactant: COC(=O)/C(CS)=N\O
Product: C=C(N=O)C(=O)OC.S
Barrier: 70.6 ± 2.1 kcal/mol
Reaction energy: 35.6 ± 0.6 kcal/mol

Reactant: COC(=O)/C(CS)=N\O
Product: COC(=O)C(CS)N=O
Barrier: 72.7 ± 0.6 kcal/mol
Reaction energy: 15.2 ± 0.6 kcal/mol

Reactant: CC#CC/C(=N\O)c1ccco1
Product: C/C=C1\CC1(N=O)c1ccco1
Barrier: 55.3 ± 0.8 kcal/mol
Reaction energy: 20.9 ± 0.8 kcal/mol

Reactant: CC#CC/C(=N\O)c1ccco1
Product: C/C=C1\CC(c2ccco2)=NO1
Barrier: 57.8 ± 0.8 kcal/mol
Reaction energy: -26.5 ± 0.8 kcal/mol

Reactant: Cn1nc(Br)c(=S)s1
Product: C/N=[N+]1\SC([S-])=C1Br
Barrier: 53.8 ± 0.6 kcal/mol
Reaction energy: 38.3 ± 0.6 kcal/mol

Reactant: Cn1nc(Br)c(=S)s1
Product: C=N/N=C(/Br)C(=S)S
Barrier: 64.5 ± 0.6 kcal/mol
Reaction energy: 19.6 ± 0.6 kcal/mol